Calculated start, saddle point and product (gas phase, no zero-point energy; from a machine-learned potential, ±0.6 kcal/mol)

C[C@]1(O)ON[C@H]1CS → CC(=O)C(CS)NO

Start (Å)
C -1.7 0.6 1.3
C -0.9 0.3 0.1
O -1.0 1.5 -0.7
O -1.5 -0.8 -0.7
N -0.1 -1.3 -0.9
C 0.4 -0.4 0.1
C 1.7 0.3 -0.3
S 3.0 -0.8 -0.6
H -1.2 1.5 1.8
H -2.7 0.9 1.1
H -1.6 -0.2 2.0
H -0.8 1.2 -1.6
H -0.1 -2.3 -0.5
H 0.6 -0.9 1.1
H 2.0 1.0 0.5
H 1.5 0.9 -1.2
H 2.5 -1.5 -1.6

Saddle point (Å), 38.7 kcal/mol above the start
C -1.6 0.7 1.4
C -0.8 0.5 0.1
O -0.9 1.4 -0.8
O -1.4 -0.7 -0.9
N -0.0 -1.2 -1.0
C 0.4 -0.4 0.1
C 1.7 0.4 -0.2
S 3.1 -0.8 -0.5
H -1.1 1.4 2.0
H -2.6 1.1 1.1
H -1.7 -0.2 1.9
H -1.3 0.4 -1.5
H -0.1 -2.2 -0.6
H 0.5 -0.9 1.1
H 2.0 1.0 0.6
H 1.5 1.0 -1.1
H 2.6 -1.3 -1.6

Product (Å), -9.3 kcal/mol from the start
C -1.6 1.0 1.4
C -0.7 0.9 0.2
O -0.8 1.8 -0.7
O -1.4 -1.6 -0.8
N -0.1 -1.1 -1.1
C 0.3 -0.2 0.1
C 1.7 0.4 -0.2
S 3.0 -0.9 -0.4
H -1.0 1.0 2.3
H -2.2 1.9 1.4
H -2.2 0.1 1.4
H -1.9 -1.4 -1.5
H 0.5 -1.9 -1.0
H 0.3 -0.8 1.0
H 2.0 1.0 0.7
H 1.6 1.0 -1.0
H 2.8 -1.1 -1.7

Bond lengths, start to saddle to product (Å; atoms in order): C2-O4 1.44, 1.71, 2.79; O3-H12 0.96, 1.28, 3.42; O4-H12 2.35, 1.21, 0.96